Calculated reaction path (electronic energies, gas phase; ±2 kJ/mol)

C=C1C=NN1SC → C=C=C/N=N/SC (ring opening)

Start (Å)
C -0.1 2.2 -0.1
C 0.3 1.1 -0.7
C 0.7 0.6 -2.0
N 0.6 -0.6 -1.7
N 0.3 -0.3 -0.3
S -1.2 -0.9 0.4
C -0.4 -2.0 1.6
H -0.0 3.2 -0.6
H -0.5 2.2 0.9
H 1.1 1.0 -2.9
H 0.2 -2.8 1.1
H -1.3 -2.5 2.1
H 0.2 -1.5 2.3

Saddle point (Å), 114 kJ/mol above the start
C 0.2 2.3 0.0
C 0.6 1.3 -0.7
C 0.8 0.7 -2.0
N 0.2 -0.5 -1.8
N 0.2 -0.6 -0.5
S -1.3 -1.4 0.0
C -0.7 -2.0 1.6
H -0.2 3.2 -0.4
H 0.3 2.2 1.1
H 1.3 1.0 -2.8
H 0.1 -2.8 1.5
H -1.5 -2.4 2.1
H -0.2 -1.1 2.2

Product (Å), +15 kJ/mol from the start
C 1.2 2.5 -0.0
C 1.0 1.6 -0.9
C 0.7 0.7 -1.8
N -0.2 -0.4 -1.6
N -0.3 -0.7 -0.4
S -1.5 -2.0 -0.2
C -1.3 -2.1 1.6
H 0.6 3.4 0.0
H 2.1 2.4 0.7
H 1.1 0.7 -2.8
H -0.3 -2.5 1.8
H -2.0 -2.8 1.9
H -1.5 -1.2 2.1

Bond lengths, start to saddle to product (Å; atoms in order): C2-N5 1.45, 2.00, 2.72